Computed reactant, transition state and product (gas phase, electronic energies; machine-learned potential, ±3 kJ/mol)

CCC1NC(O)=C(F)O1 → CC/C=[NH+]\C(O)=C(/[O-])F (ring opening)

Reactant (Å):
C -0.558 1.701 -1.446
C 0.382 0.548 -1.132
C -0.345 -0.601 -0.468
N -0.801 -0.243 0.882
C 0.237 -0.787 1.702
O 0.303 -0.515 3.026
C 0.990 -1.594 0.966
F 2.061 -2.284 1.277
O 0.569 -1.723 -0.320
H -1.347 1.386 -2.131
H -0.020 2.521 -1.915
H -1.027 2.073 -0.538
H 1.186 0.873 -0.468
H 0.844 0.166 -2.042
H -1.178 -0.944 -1.077
H -1.682 -0.699 1.099
H 0.232 0.437 3.136

Transition state (Å), 77 kJ/mol above it:
C -0.604 1.784 -1.506
C 0.244 0.581 -1.091
C -0.625 -0.438 -0.438
N -0.866 -0.432 0.874
C 0.333 -0.684 1.604
O 0.292 -0.591 2.968
C 1.101 -1.555 0.871
F 2.109 -2.188 1.470
O 0.890 -1.788 -0.353
H -1.409 1.490 -2.179
H 0.014 2.515 -2.024
H -1.048 2.268 -0.637
H 1.037 0.877 -0.409
H 0.704 0.118 -1.960
H -1.399 -0.875 -1.058
H -1.663 -0.980 1.178
H 0.735 0.213 3.243

Product (Å), at +1 kJ/mol:
C -0.553 1.768 -1.851
C 0.025 0.656 -0.986
C -1.028 -0.043 -0.227
N -0.803 -0.643 0.923
C 0.380 -0.944 1.546
O 0.217 -1.242 2.883
C 1.454 -1.472 0.790
F 2.493 -1.820 1.591
O 1.534 -1.639 -0.400
H -1.289 1.371 -2.550
H 0.232 2.245 -2.433
H -1.039 2.533 -1.247
H 0.744 1.042 -0.251
H 0.605 -0.054 -1.580
H -2.063 -0.015 -0.536
H -1.613 -0.920 1.467
H 0.547 -0.509 3.409

Bond lengths, start to saddle to product (Å; atoms in order): C3-O9 1.46, 2.03, 3.02